Addition: 25 computed examples (gas phase, no zero-point energy; relative to separate molecules; closed-shell steps only; machine-learned potential)

(reaction energy, barrier; kcal/mol)
CC1=CN=C(C)N1.O=C1C(F)=C1Cl → Cc1cnc(C)n1[C@]1(Cl)C(=O)[C@H]1F: -15.2 ± 0.9, 51.2 ± 0.9
CCPF.O=c1nc(F)on1Cl → CCP(F)OC1N=C(F)ON1Cl: -25.6 ± 0.8, 49.6 ± 0.9
C=C(N)C(=N)N.CC(=S)C1=CC1 → C/C([S-])=C1/CC1CC(=[NH2+])C(=N)N: -1.1 ± 2.2, 11.3 ± 0.8
C=CC(N)NC.Fc1ncoc1Cl → C=C[C@H](NC)N[C@]1(Cl)OCN=C1F: -16.8 ± 0.9, 52.2 ± 0.9
C#CSCO.CC(=O)C(C)S → C=C(SCO)SC(C)C(C)=O: -38.0 ± 0.8, 63.4 ± 0.8
CC1(C)N=N1.NCC=C=CO → CC1(C)NN1/C(C=O)=C\CN: -39.2 ± 0.8, 20.4 ± 0.8
C/N=C(\Br)SC.CC(=N)CN=O → C=N[C@](Br)(N[C@@H](C)CN=O)SC: -7.5 ± 0.8, 35.5 ± 0.8
O=C1[C@]23C=C[C@]12O3.O=C=C[SiH3] → O=C=C[SiH2]O[C@H]1[C@]23C=C[C@]12O3: -50.5 ± 0.8, 23.7 ± 0.8
C[SiH2]/C=C/O.N=C(N)CS → C[SiH2]C(CO)NC(=N)CS: -12.6 ± 0.7, 49.6 ± 0.7
C#CC1CCS1.C=C(C)C(F)Br → C=C(C/C=C/[C@H]1CCS1)[C@H](F)Br: -37.1 ± 0.8, 32.8 ± 0.9
BrCNC1=CN1.FCC1=COC1 → FCC1(C2N=C2NCBr)COC1: -70.3 ± 0.8, 7.7 ± 0.8
C=C(Cl)NO.NC1=C(F)CC1 → C[C@](Cl)(NO)[C@]1(F)CCC1=N: -34.8 ± 0.8, 40.6 ± 0.8
CC(P)P(C)O.FC1=C(Br)CO1 → C[C@H](P[C@@]1(F)OC[C@@H]1Br)P(C)O: -36.1 ± 0.8, 66.1 ± 0.9
CC(O)/C=C/S.CC1[OH+][BH-]1C=S → CC1[OH+][BH-]1CSC(C=S)C(C)O: -23.7 ± 0.9, 12.8 ± 0.9
C=CC1=C(S)C1.OC#CS → CC(C(S)=C=O)C1=C(S)C1: -54.0 ± 0.7, 12.9 ± 0.7
CC1OC=NO1.CN=C=C=NN → CN=C=C=NN[C@H]1NO[C@H](C)O1: -6.9 ± 0.8, 46.5 ± 0.9
CCN1SNN2C=C21.S=NCN1CN1 → CCN1SN[N+]2=C1C2N([S-])CN1CN1: -39.4 ± 2.2, 1.6 ± 2.3
COCSCO.N/C(F)=C/[SiH3] → COCSCO[C@H]([SiH3])[C@H](N)F: -7.6 ± 0.8, 67.1 ± 0.8
C=NSCCl.SCOC1=CC1 → CN(SCCl)C1C=C1OCS: -17.2 ± 0.8, 34.6 ± 0.8
C=C[SiH2]N.CC1CCP1 → CC1CCP1CC[SiH2]N: -27.3 ± 0.6, 35.0 ± 0.6
CC(O)/C=C/S.CC1[OH+][BH-]1C=S → CC(/C=C/S)OC(S)[BH-]1[OH+]C1C: -16.7 ± 0.8, 21.8 ± 0.8
CC1CN=C1Br.NC1C=C1Br → C[C@H]1C=N[C@@]1(Br)[C@]1(Br)C[C@@H]1N: -49.0 ± 0.8, 31.2 ± 0.8
O=C1SSOC=C2CN12.O=C=C1CC=N1 → O=C[C@]1([C@H]2C3=COSSC(=O)N32)CC=N1: -38.7 ± 1.1, 44.3 ± 1.1
O=C1SSOC=C2CN12.OC1(Br)CC1 → O=C1SSO[C@H](OC2(Br)CC2)[C@H]2CN12: -31.8 ± 1.0, 44.1 ± 1.0
C=C1[SiH2]C1F.CNNCCO → CNN(CCO)[C@]1(C)[SiH2][C@H]1F: -23.4 ± 0.8, 38.2 ± 0.8